Calculated reactions and barriers (gas phase, no zero-point energy; products apart; ±2 kJ/mol)

C[C:1](C)([NH2:2])/[C:3](=C\F)[SiH3:4]>>C[C:1](C)=[C:3]=CF.[NH2:2][SiH3:4]
broken C1–N2, C3–Si4; formed N2–Si4
barrier 222 kJ/mol, energy change 88 kJ/mol

CC(C)(/C(=C\F)[SiH3:2])[NH2:1]>>CC1(C)/C(=C\F)[SiH2:2][NH:1]1.[H:3][H:4]
broken N1–H3, Si2–H4; formed N1–Si2, H3–H4
barrier 262 kJ/mol, energy change 68 kJ/mol

C[C:1](/C([SiH3])=C\F)([CH3:2])[NH2:3]>>C[C:1](/C([SiH3])=C\F)=[CH2:2].[NH3:3]
broken C1–N3, C2–H4; formed N3–H4
barrier 300 kJ/mol, energy change 71 kJ/mol

CC(C)(N)/[C:1]([SiH3:2])=[CH:3]\F>>CC(C)(N)[C@@H:1]1[SiH2:2][C@H:3]1F
broken Si2–H4; formed C1–H4, Si2–C3
barrier 314 kJ/mol, energy change 72 kJ/mol

CC(C)([NH2:1])/[C:2]([SiH3])=[CH:3]\F>>CC1(C)[NH:1][C:2]1([SiH3])[CH2:3]F
broken N1–H4; formed N1–C2, C3–H4
barrier 361 kJ/mol, energy change 56 kJ/mol